Computed reactions, easiest found (electronic energies, gas phase; reactants and products apart; ±3 kJ/mol)

# C=C=C=NC(C)(O)CCC
  C=CC#N.CCCC(C)=O   activation energy 72 kJ/mol; ΔE = -119 kJ/mol
  C=CC#N.CC/C=C(/C)O   activation energy 140 kJ/mol; ΔE = -74 kJ/mol
  C=C=C=NC(=C)CCC.O   activation energy 321 kJ/mol; ΔE = 69 kJ/mol
  CC#CN1CC1(O)CCC   activation energy 349 kJ/mol; ΔE = 52 kJ/mol

* * *

# C#C[C@@H]1C(=S)C[C@@H]2C[C@@]21C
  C[C@]12C[C@H]1Cc1sccc12   activation energy 176 kJ/mol; ΔE = -193 kJ/mol
  C[C@]12C[C@H]1C[C@H]1SC=C=C12   activation energy 193 kJ/mol; ΔE = 108 kJ/mol
  C#C/C=C(/S)CC1CC1=C   activation energy 293 kJ/mol; ΔE = 126 kJ/mol
  C#CC1=C(C)CCCC1=S   activation energy 300 kJ/mol; ΔE = -75 kJ/mol
  C[C@]12C[C@H]1C=C1SC=C[C@H]12   activation energy 357 kJ/mol; ΔE = -106 kJ/mol

* * *

# C[SiH2]C(N)=S.N=CCl
  C=N.C[SiH](Cl)C(N)=S   activation energy 149 kJ/mol; ΔE = -147 kJ/mol